Easiest computed reactions found for CC(=O)CC1CN1, by partner (gas phase, no zero-point energy; relative to separate molecules; closed-shell steps only)

- hydrogen bromide → C[C@@](O)(Br)C[C@@H]1CN1 (barrier 15 ± 1 kcal/mol, reaction energy -11 ± 1 kcal/mol)
- hydrogen chloride → C[C@@](O)(Cl)C[C@@H]1CN1 (barrier 25 ± 1 kcal/mol, reaction energy -8 ± 1 kcal/mol)
- ozone → CC(=O)CC1(OOO)CN1 (barrier 26 ± 2 kcal/mol, reaction energy -52 ± 1 kcal/mol)
- dimethylamine → CN(C)[C@@](C)(O)C[C@@H]1CN1 (barrier 27 ± 1 kcal/mol, reaction energy -9 ± 1 kcal/mol)
- silane → C[C@@H](C[C@H]1CN1)O[SiH3] (barrier 35 ± 1 kcal/mol, reaction energy -37 ± 1 kcal/mol)
- water → CC(O)(O)CC1CN1 (barrier 38 ± 1 kcal/mol, reaction energy -12 ± 1 kcal/mol)
- 1,3-butadiene → C/C=C\C[C@@H]1N[C@H]1CC(C)=O (barrier 57 ± 1 kcal/mol, reaction energy -25 ± 1 kcal/mol)